Calculated reaction energies (gas phase, electronic energies; products apart; ±0.5 kcal/mol)

C#CC(C=C)OCC

| product | reaction energy (kcal/mol) | kind |
|---|---|---|
| C=C=CC=C.CC=O | -3 | loss of acetaldehyde |
| C#C/C=C/C.CC=O | -3 | loss of acetaldehyde |
| CCOC1=CCC=C1 | -42 |  |
| C#C.C=C=COCC | 35 | loss of acetylene |
| C=CC1OCCC1=C | -32 |  |

---

CCCC(O)Cl

| product | reaction energy (kcal/mol) | kind |
|---|---|---|
| CCCC=O.Cl | 11 | loss of hydrogen chloride |
| CC/C=C/O.Cl | 20 | loss of hydrogen chloride |
| CCC(O)CCl | 2 |  |
| CC/C=C\Cl.O | 17 | loss of water |
| CCCC(=O)Cl.[H][H] | 17 | loss of hydrogen |
| CCC.O=CCl | 13 |  |
| C.C=C.O=CCl | 36 |  |

---

COP(=O)(C[Si](C)(C)C)OC

| product | reaction energy (kcal/mol) | kind |
|---|---|---|
| C=P(OC)(OC)O[Si](C)(C)C | 17 | [1,3] shift of a group |
| COP(O)(=C[Si](C)(C)C)OC | 36 |  |
| COP1(O)(C[Si](C)(C)C)CO1 | 49 |  |
| C.COP(=O)(C=[Si](C)C)OC | 45 | loss of methane |
| C.C=[Si](C)CP(=O)(OC)OC | 53 | loss of methane |
| COC[Si](C)(C)C[PH](=O)OC | 43 |  |

---

O=C1CCSC=N1

| product | reaction energy (kcal/mol) | kind |
|---|---|---|
| C=C.O=C=NC=S | 33 | retro-[4+2] cycloaddition |
| OC1=CCSC=N1 | 11 | [1,3] hydrogen shift |
| C=CSCN=C=O | 13 |  |
| CC1C(=O)N1C=S | 41 |  |
| C=CC(=O)NC=S | 4 |  |

---

CC[C@]1(S)O[C@@H]1C

| product | reaction energy (kcal/mol) | kind |
|---|---|---|
| CCC(=S)C(C)O | -15 |  |
| CCC(=O)C(C)S | -24 |  |
| C/C=C(\S)C(C)O | -12 |  |
| C/C=C(/S)C(C)O | -10 |  |
| C=CC(O)(S)CC | -9 |  |
| CCOC(=S)CC | -19 |  |
| C/C=C1\OC1C.S | 28 | loss of hydrogen sulfide |
| CC.CC1OC1=S | 18 | loss of ethane |

---

N[C@H]1C[C@H]2NCC=C[C@@H]12

| product | reaction energy (kcal/mol) | kind |
|---|---|---|
| N=CCC1C=CCCN1 | -5 |  |
| C=C/C=C/C(N)CC=N | 6 |  |
| NC1/C=C/CC/N=C/C1 | 18 |  |
| N=CCC1CC=CCN1 | -6 |  |
| C[C@H]1NCC=C[C@H]1C=N | -8 |  |

---

COc1ccc(CB(C)C)cc1

| product | reaction energy (kcal/mol) | kind |
|---|---|---|
| C=C1C=CC(OC)=CC1B(C)C | 28 | shift of a group |
| C=O.CB(C)Cc1ccccc1 | 12 | loss of formaldehyde |

---

CC(C)=C(C)C(S)C(Cl)=C=S

| product | reaction energy (kcal/mol) | kind |
|---|---|---|
| CC1(C)C(=S)[C@]2(Cl)[C@H](S)[C@]12C | -1 |  |
| CC1=C(C)C(S)C(Cl)=C(S)C1 | -32 |  |
| CC(C)[C@]1(C)S[C@H]1C(Cl)=C=S | -7 |  |